Isomers by computed energy, kcal/mol (gas phase, electronic energies; best shapes found; machine-learned potential, ±0.4 kcal/mol)

CCC(PO)C(C)=O  0.0
C=C(O)C(CC)PO  14.7
CC[C@@H]1P(O)[C@]1(C)O  14.9

C=CCCC(=O)C=O  0.0
O=C1CC[C@@H]2CO[C@H]12  0.4
O=C[C@H]1CC[C@@H]2O[C@@H]21  1.8
OC1=C2OCC2CC1  26.7